Loss of hydrogen, calculated (electronic energies, gas phase; products apart; closed-shell steps only; from a machine-learned potential, ±0.6 kcal/mol)

(barrier, reaction energy; kcal/mol)
CNC(C(=O)O)C(C)C | C/[NH+]=C(\C(=O)[O-])C(C)C.[H][H] | 63 | 43
BOC(C)(C)PN | CC1(C)OBP1N.[H][H] | 47 | 21
CC([SiH3])(BS)OCO | CC1(BS)OCO[SiH2]1.[H][H] | 42 | -11
CCCCCC | C/C=C\CCC.[H][H] | 124 | 36
C[BH2-][NH+]1CC1C(C)(C)C | CB[NH+]1[CH-]C1C(C)(C)C.[H][H] | 85 | 59
BNC(=C)C | B=NC(=C)C.[H][H] | 77 | 36
CC(C)C(N)C(=O)O | CC(C)C(=[NH2+])C(=O)[O-].[H][H] | 68 | 43
C=C([SiH3])C#N | N#CC1=C[SiH2]1.[H][H] | 97 | 49
C[C@@]1(Cl)/C(=C/O)NC[C@H]1F | C[C@@]1(Cl)C(C=O)=NC[C@H]1F.[H][H] | 73 | 23
COC(C)([SiH3])CS | COC(C)([SiH3])C=S.[H][H] | 86 | 33